[R]C1=CCC1 with pyridine ([4+2] cycloaddition): computed barriers for 5 substituents R (gas phase, no zero-point energy; relative to separate molecules; lowest routes found; machine-learned potential, ±4 kJ/mol)

R = fluoro: FC1=CCC1.c1ccncc1 → F[C@]12CC[C@H]1[C@H]1C=C[C@@H]2C=N1

barrier, kJ/mol
FC(F)C1=CCC1.c1ccncc1 → FC(F)[C@]12CC[C@H]1[C@H]1C=C[C@@H]2C=N1: 109
O=C(O)CC1=CCC1.c1ccncc1 → O=C(O)C[C@]12CC[C@H]1[C@H]1C=C[C@@H]2C=N1: 116
CC#CC1=CCC1.c1ccncc1 → CC#C[C@]12CC[C@H]1[C@H]1C=C[C@@H]2C=N1: 118
ClC1=CCC1.c1ccncc1 → Cl[C@]12CC[C@H]1[C@H]1C=C[C@@H]2C=N1: 124
FC1=CCC1.c1ccncc1 → F[C@]12CC[C@H]1[C@H]1C=C[C@@H]2C=N1: 125